Calculated relative energies of isomers, kcal/mol (electronic energies, gas phase; best shapes found; from a machine-learned potential)

CC(=O)OCSC(C)N  0
C[C@]1(N)SCO[C@@]1(C)O  4 ± 1
CC(=O)C(C)(N)SCO  9 ± 1
CC(=N)C(C)(O)OCS  18 ± 1
C=C(O)C(C)(N)SCO  23 ± 1

---

O=C(O)C1N=CC=PN1  0
O=C1O[C@@H]2C=N[C@H]1NP2  16 ± 1
O=C1O[C@H]2PNC=N[C@@H]12  17 ± 1
O=C1OC=CNC1N=P  37 ± 1
O[C@]12O[C@@H]3C=N[C@H]1N2P3  43 ± 1

---

CN1N[C@@H](S)N2OC[C@@]12Br  0
CN(N)C1(Br)CON1C=S  1 ± 1
C/N=C(\Br)C[OH+][N-]C(=N)S  15 ± 1

---

C[N+]1=C2CC2C/C1=N/[O-]  0
C=C(N=O)N(C)C1=CC1  4 ± 2
C=C1[N-]OC2CC2=[N+]1C  18 ± 2

---

C[C@@]12NN=C[C@]13C[C@]32C(=O)Cl  0
CC12NNC(Cl)=C1CC2=C=O  26 ± 1
Cc1[nH][nH+]c(Cl)c1CC#C[O-]  34 ± 1
C[C@@]12NN=C(Cl)[C@]13C[C@@]23[C]O  62 ± 1

---

C/C=C(\C)C(=O)PC  0
C/C=C(C)/C(O)=P\C  11 ± 1
CCC1(C)C(=O)P1C  13 ± 1
CPC1=C(C)C(C)O1  24 ± 1